Computed reactions, easiest found (gas phase, electronic energies; reactants and products apart; machine-learned potential)

Reactions of C=C=CN(C)S.[BH2-]1C=CC=[O+]1
  C=C=C[N+](C)(S)[BH-]1CC=CO1   reaction energy -1.42 ± 0.03 eV   activation energy 0.16 ± 0.03 eV
  CN(S)C#CCC1C=[O+][BH2-]C1   reaction energy -0.25 ± 0.03 eV   activation energy 1.73 ± 0.03 eV

* * *

Reactions of NC[SiH](CP)C1=C(NS)C1
  NC[Si@H](CP)[C@H]1C/C1=[NH+]/[S-]   reaction energy -0.34 ± 0.03 eV   activation energy 1.22 ± 0.03 eV
  CC(=C=[Si](CN)CP)NS   reaction energy -0.06 ± 0.03 eV   activation energy 2.75 ± 0.09 eV
  CP.NC/[SiH]=C1\C\C1=N/S   reaction energy 1.82 ± 0.03 eV   activation energy 2.94 ± 0.03 eV
  CC(=C=NS)[SiH](CN)CP   reaction energy -1.08 ± 0.03 eV   activation energy 2.97 ± 0.03 eV

* * *

Reactions of C[C@H]1N[C@@]2(C)C=CN1C2
  CC1=CC=NC1.CC=N   reaction energy 0.08 ± 0.03 eV   activation energy 1.07 ± 0.03 eV
  C/C=N/C1(C)CC=NC1   reaction energy -0.54 ± 0.03 eV   activation energy 1.77 ± 0.03 eV
  C=CN1CC(=C)NC1C   reaction energy -0.09 ± 0.03 eV   activation energy 3.28 ± 0.03 eV
  C=CN1CC(C)=NC1C   reaction energy -0.56 ± 0.03 eV   activation energy 4.01 ± 0.03 eV

* * *

Reactions of ClC1CC=CO1.O=CC(=O)S
  O=CC(=S)O[C@H]1CC[C@H](Cl)O1   reaction energy -0.78 ± 0.03 eV   activation energy 0.95 ± 0.03 eV
  O=C(S)[C@H](O)[C@@H]1C=C[C@@H](Cl)O1   reaction energy -0.87 ± 0.03 eV   activation energy 1.35 ± 0.03 eV
  O=C[C@](O)(S)[C@H]1C=C[C@H](Cl)O1   reaction energy -0.42 ± 0.03 eV   activation energy 1.72 ± 0.03 eV
  SC1=CO[C@H]2C[C@H](Cl)O[C@H]2O1   reaction energy -0.35 ± 0.03 eV   activation energy 1.81 ± 0.04 eV

* * *

Reactions of C[C@H]1CN1[C@H](C)O
  CC1CN1.CC=O   reaction energy 0.67 ± 0.02 eV   activation energy 1.90 ± 0.02 eV
  C=CCNC(C)O   reaction energy -0.26 ± 0.02 eV   activation energy 2.94 ± 0.02 eV
  C/C(O)=N\C(C)C   reaction energy -1.17 ± 0.02 eV   activation energy 3.08 ± 0.09 eV
  C=CN1CC1C.O   reaction energy 0.83 ± 0.02 eV   activation energy 3.24 ± 0.02 eV
  C.CC1CN1C=O   reaction energy 0.23 ± 0.02 eV   activation energy 3.76 ± 0.02 eV

* * *

Reactions of CNC1(F)CCC1
  CN=C1CCC1.F   reaction energy 0.66 ± 0.02 eV   activation energy 1.73 ± 0.02 eV
  CNC1=CCC1.F   reaction energy 0.89 ± 0.02 eV   activation energy 1.85 ± 0.02 eV
  C=C.C=C(F)NC   reaction energy 1.11 ± 0.02 eV   activation energy 3.21 ± 0.09 eV
  CCC/C(F)=N/C   reaction energy -0.45 ± 0.02 eV   activation energy 3.56 ± 0.09 eV
  CF.N=C1CCC1   reaction energy 1.03 ± 0.02 eV   activation energy 4.22 ± 0.02 eV